Lowest calculated barriers found (gas phase, no zero-point energy; reactants and products apart; closed-shell steps only; from a machine-learned potential)

Reactant: C/C=C(\SC(C)(C)C)C(C)F
Product: C=C(C)C.CCC(=S)C(C)F
Barrier: 47.1 ± 0.8 kcal/mol
Reaction energy: 21.6 ± 0.8 kcal/mol

Reactant: C/C=C(\SC(C)(C)C)C(C)F
Product: C=C/C(=C/C)SC(C)(C)C.F
Barrier: 60.3 ± 0.8 kcal/mol
Reaction energy: 12.9 ± 0.8 kcal/mol

Reactant: C/C=C(\SC(C)(C)C)C(C)F
Product: C[C@@H]1C[C@@H](F)[C@H]1SC(C)(C)C
Barrier: 86.7 ± 2.1 kcal/mol
Reaction energy: 7.0 ± 0.8 kcal/mol

Reactant: C/N=C/C(C)=N/CF
Product: CN=C=C(C)NCF
Barrier: 66.9 ± 0.6 kcal/mol
Reaction energy: 15.8 ± 0.6 kcal/mol

Reactant: N=C1C=C(N)O1.O=C1NCOS1
Product: N=C1CC(N)(OC2=NCOS2)O1
Barrier: 14.4 ± 0.9 kcal/mol
Reaction energy: -15.2 ± 0.9 kcal/mol

Reactant: N=C1C=C(N)O1.O=C1NCOS1
Product: N=C1C=C(NC(=O)SOCN)O1
Barrier: 45.8 ± 0.8 kcal/mol
Reaction energy: -4.8 ± 0.9 kcal/mol

Reactant: O=C1[C@@H]2[C@H](O)[C@@]12O
Product: O.O=C1C=CC1=O
Barrier: 22.2 ± 0.3 kcal/mol
Reaction energy: -19.6 ± 0.3 kcal/mol

Reactant: O=C1[C@@H]2[C@H](O)[C@@]12O
Product: O=C=CC(O)[C]O
Barrier: 24.4 ± 0.3 kcal/mol
Reaction energy: 20.7 ± 0.3 kcal/mol

Reactant: O=C1[C@@H]2[C@H](O)[C@@]12O
Product: O=C=C(O)/C=C/O
Barrier: 39.0 ± 0.3 kcal/mol
Reaction energy: -12.2 ± 0.3 kcal/mol